Addition: 10 computed examples (gas phase, electronic energies; relative to separate molecules; closed-shell steps only; from a machine-learned potential)

(barrier; kcal/mol)
CC(=O)O.N#C[SiH2]Cl → C[C@@H](O)O[Si@H](Cl)C#N: 29.8 ± 0.6
C=C=C1CC1Cl.O=C=C=CCS → O=C=C=CCSC/C=C1/CC1Cl: 38.6 ± 2.2
C#N.N#CC[SiH2]Cl → N=CN=C=C[SiH2]Cl: 40.7 ± 0.5
[SiH3]Cl.c1ccncc1 → Cl[SiH2]N1C=CCC=C1: 47.5 ± 0.6
CC#C[SiH2]Cl.P → C/C(P)=C\[SiH2]Cl: 49.6 ± 0.4
C=CC(=C)C.OCC[SiH2]Cl → C/C=C(\C)C[SiH](Cl)CCO: 50.5 ± 0.7
N#C[SiH2]Cl.Oc1ccccc1 → O=C1C=CC=CC1/N=C/[SiH2]Cl: 52.0 ± 0.8
C=CC=C.CC(=O)O[SiH2]Cl → C=C=CCC(C)(O)O[SiH2]Cl: 55.1 ± 0.7
C=C(F)C1=NC1.CC/C=N/CN → CC/C=N/CNC(C)(F)C1=NC1: 58.2 ± 2.2
C#N.[SiH3]Cl → [CH]N[SiH2]Cl: 60.3 ± 0.3